Calculated relative energies of isomers, eV (gas phase, electronic energies; best shapes found; from a machine-learned potential, ±0.02 eV)

CC(CF)C(=O)[O-]  0.00
C/C(CF)=C(\[O-])O  0.87
C/C(CF)=C(/[O-])O  0.90